Reactions found by calculation (gas phase, no zero-point energy; relative to the pair in contact; products in contact; closed-shell steps only)

C=C[O-:2].COCOC(=O)[CH3:1]>>C=C[OH:2].COCOC([O-])=[CH2:1]
broken C1-H3; formed H3-O2
Ea = 13.7 ± 0.4 kcal/mol; energy change 10.8 ± 0.4 kcal/mol

COCOC(=O)[CH3:1].[O-]C=[CH2:2]>>COCOC([O-])=[CH2:1].O=C[CH3:2]
broken C1-H3; formed H3-C2
Ea = 25.0 ± 0.4 kcal/mol; energy change 9.9 ± 0.4 kcal/mol

C=C[O-:5].CC(=O)[O:4][CH2:1][O:2][CH3:3]>>C=C[O:5][CH3:3].CC([O-])=[O:4].[CH2:1]=[O:2]
broken C1-O4, O2-C3; formed C3-O5
Ea = 68.8 ± 0.4 kcal/mol; energy change -3.1 ± 0.4 kcal/mol

C=C[O-:4].CC(=O)O[CH2:1][O:2][CH3:3]>>C=C[OH:4].CC(=O)O[CH2:1][CH2:3][O-:2]
broken C1-O2, C3-H5; formed C1-C3, H5-O4
Ea = 79.1 ± 0.4 kcal/mol; energy change 13.3 ± 0.4 kcal/mol

CC(=O)[O-:2].COC(=O)[CH2:1]C(=O)O>>CC(=O)[OH:2].COC(=O)/[CH:1]=C(\[O-])O
broken C1-H3; formed H3-O2
Ea = 6.1 ± 0.5 kcal/mol; energy change 2.0 ± 0.5 kcal/mol

CC(=O)[O-:3].O=C(O)CC(=O)[O:1][CH3:2]>>CC(=O)[O:3][CH3:2].O=C(O)CC(=O)[O-:1]
broken O1-C2; formed C2-O3
Ea = 61.0 ± 0.5 kcal/mol; energy change -3.9 ± 0.5 kcal/mol

CC(=O)[O-:2].COC(=O)C[SH:1]>>CC(=O)[OH:2].COC(=O)C[S-:1]
broken S1-H3; formed H3-O2
Ea = 1.4 ± 0.7 kcal/mol; energy change -2.5 ± 0.7 kcal/mol

CC(=O)[O-:3].COC(=O)[CH2:1][SH:2]>>COC(=O)[CH2:1][O:3]C(C)=O.[SH-:2]
broken C1-S2; formed C1-O3
Ea = 30.8 ± 0.7 kcal/mol; energy change 17.6 ± 0.7 kcal/mol

CC([O-])=[O:4].C[O:3][C:2](=O)C[SH:1]>>CC(=O)[O:4][C:2](=O)C[S-:1].C[OH:3]
broken S1-H5, C2-O3; formed C2-O4, O3-H5
Ea = 34.8 ± 0.7 kcal/mol; energy change 7.3 ± 0.7 kcal/mol

CO[C:1](CS)=[O:2].[O-]C([CH3:3])=[O:4]>>CO[C:1](CS)([OH:2])[O:4]C([O-])=[CH2:3]
broken C3-H5; formed C1-O4, O2-H5
Ea = 38.2 ± 0.7 kcal/mol; energy change 27.2 ± 0.7 kcal/mol

CC(=O)[O-:3].O=C(CS)[O:1][CH3:2]>>CC(=O)[O:3][CH3:2].O=C(CS)[O-:1]
broken O1-C2; formed C2-O3
Ea = 62.6 ± 0.7 kcal/mol; energy change -3.0 ± 0.7 kcal/mol

CO[C:2](=O)[CH2:1]C(F)(F)F.C[C:3]#[O+:4]>>CO[C:2](=O)/[O+:4]=[C:3](\C)[CH2:1]C(F)(F)F
broken C1-C2; formed C1-C3, C2-O4
Ea = 78.1 ± 0.9 kcal/mol; energy change 13.7 ± 0.8 kcal/mol

COC(=O)[CH2:1]C(F)(F)F.C[C:2]#[O+:3]>>COC(=O)[CH:1](C(F)(F)F)[C:2](C)=[OH+:3]
broken C1-H4; formed C1-C2, H4-O3
Ea = 100.1 ± 0.8 kcal/mol; energy change 9.8 ± 0.8 kcal/mol

CC(OCC1CO1)=[O:1].C[C:2]#[O+]>>C/C(=[O+]/CC1CO1)[O:1][C:2](C)=O
formed O1-C2
Ea = 0.8 ± 0.4 kcal/mol; energy change -7.8 ± 0.4 kcal/mol

C#CCC[C:1](=O)[O:2]C.C[C:3]#[O+]>>C#CCC[C:1]#[O+].C[O:2][C:3](C)=O
broken C1-O2; formed O2-C3
Ea = 2.8 ± 0.4 kcal/mol; energy change -6.7 ± 0.4 kcal/mol